Computed reactions and their energies (electronic energies, gas phase; products apart; machine-learned potential, ±0.7 kcal/mol)

From C/C(SC=O)=C(\O)CN
* CC(=S)C(O)(C=O)CN, energy change +6.0 kcal/mol
* C=O.CC(=S)/C(O)=C/N, energy change +19.5 kcal/mol
* C=C([S-])C(=[OH+])CN.C=O, energy change +59.4 kcal/mol
* CC(SC=O)C(=O)CN, energy change -4.4 kcal/mol
* C=C=C(O)CN.OC=S, energy change +45.5 kcal/mol